Lowest calculated barriers found (gas phase, no zero-point energy; products apart; closed-shell steps only; from a machine-learned potential)

From ONCC1CCNC1
- N=CC1CCNC1.O: Ea = 60 ± 1 kcal/mol, ΔE -26 ± 1 kcal/mol
- ONCC1[CH-]C[NH2+]C1: Ea = 77 ± 1 kcal/mol, ΔE 71 ± 1 kcal/mol
- C=NCC(C)CNO: Ea = 85 ± 2 kcal/mol, ΔE 11 ± 1 kcal/mol
- OCNC1CCNC1: Ea = 87 ± 1 kcal/mol, ΔE -29 ± 1 kcal/mol
- C=NCCCCNO: Ea = 106 ± 1 kcal/mol, ΔE 12 ± 1 kcal/mol


From CC(=C=S)[C@H]1C[C@@H](C)O1
- CC1=CCC(C)OC1=S: Ea = 38 ± 1 kcal/mol, ΔE -38 ± 1 kcal/mol
- C=CC[C@H]1OC(=S)[C@@H]1C: Ea = 45 ± 1 kcal/mol, ΔE -16 ± 1 kcal/mol
- C=CC(C)=C=S.CC=O: Ea = 53 ± 2 kcal/mol, ΔE 5 ± 1 kcal/mol
- C=CC.CC(=C=S)C=O: Ea = 57 ± 1 kcal/mol, ΔE 4 ± 1 kcal/mol
- CC1=C(S)C[C@@H]2C[C@H]1O2: Ea = 61 ± 1 kcal/mol, ΔE -14 ± 1 kcal/mol
- C=CCC(O)C(C)=C=S: Ea = 64 ± 1 kcal/mol, ΔE -5 ± 1 kcal/mol


From C=c1c(Cl)c(CO)c(=C)n1Br
- C=C1C(Cl)=C2COC2(C)N1Br: Ea = 53 ± 1 kcal/mol, ΔE 28 ± 1 kcal/mol
- C=c1/c(=C\O)c(Cl)c(C)n1Br: Ea = 90 ± 1 kcal/mol, ΔE -3 ± 1 kcal/mol
- C=O.C=c1cc(Cl)c(=C)n1Br: Ea = 93 ± 1 kcal/mol, ΔE 21 ± 1 kcal/mol
- C=C1C(Cl)C2=C(COC2)N1Br: Ea = 103 ± 1 kcal/mol, ΔE 9 ± 1 kcal/mol
- OCC1=C(Cl)[C@]23CC[C@@]12N3Br: Ea = 107 ± 2 kcal/mol, ΔE 73 ± 1 kcal/mol


From C=C(C)C1=C(C)CNC1(C)N
- C=C1CNC(C)(N)C1=C(C)C: Ea = 41 ± 1 kcal/mol, ΔE 5 ± 1 kcal/mol
- CC(=N)NCC(C)=C=C(C)C: Ea = 56 ± 1 kcal/mol, ΔE 15 ± 1 kcal/mol
- C=C(C)C1=C(C)CN=C1C.N: Ea = 57 ± 1 kcal/mol, ΔE 3 ± 1 kcal/mol
- C=C(C)/C(C(C)=N)=C(\C)CN: Ea = 75 ± 1 kcal/mol, ΔE 11 ± 1 kcal/mol


From C=CC1(Br)CCOC1=O
- O=C1OCC/C1=C\CBr: Ea = 42 ± 2 kcal/mol, ΔE -3 ± 1 kcal/mol
- BrC12OCC=C1CCO2: Ea = 59 ± 1 kcal/mol, ΔE 18 ± 1 kcal/mol
- C=CC(Br)(C=O)CC=O: Ea = 85 ± 1 kcal/mol, ΔE 23 ± 1 kcal/mol
- C=CC(Br)(C=C)C(=O)O: Ea = 86 ± 1 kcal/mol, ΔE 12 ± 1 kcal/mol
- O=C1OCCCC=C1Br: Ea = 98 ± 2 kcal/mol, ΔE 5 ± 1 kcal/mol


From CCC/C(=C\NC)NC
- CCC/C(CNC)=N\C: Ea = 61 ± 1 kcal/mol, ΔE -1 ± 1 kcal/mol
- C=C.C=C(CNC)NC: Ea = 63 ± 1 kcal/mol, ΔE 23 ± 1 kcal/mol
- CCC/C(=[C-]\NC)[NH2+]C: Ea = 63 ± 1 kcal/mol, ΔE 58 ± 1 kcal/mol
- C=C(/C=N/C)NC.CC: Ea = 66 ± 1 kcal/mol, ΔE 8 ± 1 kcal/mol
- CCCC1(NC)CN1C: Ea = 73 ± 1 kcal/mol, ΔE 13 ± 1 kcal/mol
- [CH2-]/[NH+]=C/C(CCC)NC: Ea = 77 ± 1 kcal/mol, ΔE 29 ± 1 kcal/mol
- CCC.CN=C=CNC: Ea = 116 ± 1 kcal/mol, ΔE 30 ± 1 kcal/mol